Computed reactions and their energies (gas phase, electronic energies; ±0.3 kcal/mol)

Start: CC(=O)CO/C=C/O

| product | reaction energy (kcal/mol) |
|---|---|
| C=C(C)OC(O)C=O | -6.2 |
| CC(=O)COCC=O | -8.4 |
| CC1=COCC(O)O1 | -11.5 |
| C/C(O)=C\O/C=C/O | 10.5 |
| CC1=COC(CO)O1 | -6.2 |
| CCC(=O)O/C=C/O | -21.5 |